Easiest reactions found, calculated (electronic energies, gas phase; reactants and products apart; closed-shell steps only)

BrC#CC1CN1.C=C(C)BO

| product | barrier (kcal/mol) | reaction energy (kcal/mol) |
|---|---|---|
| CC(BO)CC(Br)=C=C1CN1 | 26.5 ± 0.8 | -20.4 ± 0.8 |
| C=C(BO)C/C(=C/Br)C1CN1 | 30.7 ± 0.8 | -47.3 ± 0.8 |
| CC(C)(BO)C(Br)=C=C1CN1 | 32.9 ± 0.8 | -20.9 ± 0.8 |
| C=C(C)BO/C(Br)=C/C1CN1 | 61.1 ± 0.8 | -32.7 ± 0.8 |

N=NC1SN1O.NB/C(N)=C/S

| product | barrier (kcal/mol) | reaction energy (kcal/mol) |
|---|---|---|
| NB[C@@](N)(C=S)NN[C@H]1SN1O | 10.3 ± 0.9 | -13.6 ± 0.8 |

BrCN1CO1.NC(S)=C=C=S

| product | barrier (kcal/mol) | reaction energy (kcal/mol) |
|---|---|---|
| NC(=S)C#CSN(CO)CBr | 11.4 ± 0.8 | -60.5 ± 0.8 |

CC/C(=C/O)SCCl

| product | barrier (kcal/mol) | reaction energy (kcal/mol) |
|---|---|---|
| CCC(=S)C(O)CCl | 55.9 ± 2.1 | -1.3 ± 0.6 |
| CCC(=S)C=O.CCl | 59.4 ± 0.6 | +14.9 ± 0.6 |
| CCC(C=O)SCCl | 65.2 ± 0.6 | -3.9 ± 0.6 |
| C/C=C(\C=O)SCCl.[H][H] | 98.8 ± 0.6 | +32.5 ± 0.6 |

O=CCNC(=O)CN[N+](=O)[O-]

| product | barrier (kcal/mol) | reaction energy (kcal/mol) |
|---|---|---|
| O=CCNC(=O)C/N=[N+](\[O-])O | 41.0 ± 0.8 | +8.3 ± 0.8 |
| N=CC(=O)NCC=O.O=NO | 51.3 ± 0.8 | +1.9 ± 0.8 |
| C=N.O=CCNC(=O)ON=O | 75.9 ± 0.8 | +8.6 ± 0.8 |
| O=CC/[NH+]=C(/CNN=O)O[O-] | 103.5 ± 0.8 | +70.9 ± 0.8 |

[BH3-][N+]#CCc1ccc(C(F)(F)F)cc1

| product | barrier (kcal/mol) | reaction energy (kcal/mol) |
|---|---|---|
| BN/C=C\c1ccc(C(F)(F)F)cc1 | 74.2 ± 1.0 | -29.6 ± 1.0 |